Calculated reaction path (gas phase, electronic energies; ±0.7 kcal/mol)

C#CC(=C)C(C)N(C)C → C#C/C(C)=C\C.C=NC

22
reactant, positions in Å
C 2.038 1.131 -1.909
C 1.667 0.568 -0.907
C 1.204 -0.061 0.293
C 1.950 -1.002 0.889
C -0.150 0.357 0.859
C -0.321 1.867 0.854
N -1.295 -0.310 0.235
C -1.441 -0.079 -1.193
C -1.315 -1.734 0.513
H 2.376 1.619 -2.789
H 1.615 -1.468 1.805
H 2.900 -1.312 0.478
H -0.156 0.020 1.898
H -0.246 2.277 -0.152
H -1.294 2.125 1.267
H 0.459 2.332 1.455
H -0.659 -0.563 -1.792
H -2.405 -0.478 -1.508
H -1.430 0.986 -1.412
H -2.249 -2.153 0.143
H -0.485 -2.278 0.039
H -1.265 -1.898 1.589

22
transition state, 48.8 kcal/mol above the reactant
C 2.259 2.151 -1.347
C 1.785 1.229 -0.713
C 1.258 0.163 0.047
C 1.509 -1.186 -0.370
C -0.015 0.344 0.782
C -0.442 1.777 1.016
N -1.152 -0.403 0.071
C -0.961 -0.827 -1.203
C -1.851 -1.347 0.934
H 2.691 2.957 -1.886
H 1.390 -1.935 0.412
H 2.402 -1.344 -0.964
H 0.053 -0.188 1.732
H -0.590 2.287 0.066
H -1.372 1.811 1.582
H 0.331 2.308 1.571
H 0.537 -1.459 -1.077
H -1.678 -1.541 -1.581
H -0.528 -0.107 -1.888
H -2.761 -1.674 0.437
H -1.241 -2.224 1.169
H -2.120 -0.847 1.863

22
product, 8.3 kcal/mol relative to the reactant
C 2.969 2.226 -1.290
C 2.497 1.314 -0.654
C 1.978 0.196 0.074
C 2.744 -1.091 -0.064
C 0.875 0.306 0.833
C 0.071 1.546 1.034
N -2.685 -0.314 -0.132
C -1.925 -0.913 -0.950
C -3.819 -1.061 0.376
H 3.372 3.037 -1.845
H 3.770 -0.963 0.281
H 2.791 -1.405 -1.107
H 0.540 -0.587 1.350
H 0.480 2.377 0.465
H -0.965 1.379 0.734
H 0.060 1.822 2.090
H 2.276 -1.880 0.520
H -2.097 -1.946 -1.266
H -1.065 -0.390 -1.354
H -4.735 -0.546 0.094
H -3.857 -2.090 0.004
H -3.775 -1.073 1.464

Bond lengths, start to saddle to product (Å; atoms in order): C5–N7 1.47, 1.53, 3.74; C8–H17 1.10, 1.63, 4.55; C4–H17 3.77, 1.23, 1.09


NCO[C@@H]1C[C@H]2CC2=C=N1 → C=CCC#C/N=C/OCN

20
reactant, positions in Å
N -0.837 -2.430 0.103
C 0.492 -2.427 0.656
O 0.854 -1.194 1.270
C 0.818 -0.056 0.465
C -0.539 0.703 0.608
C -0.842 1.763 -0.435
C 0.106 2.918 -0.742
C 0.086 1.753 -1.650
C 0.783 0.659 -1.563
N 1.079 -0.391 -0.992
H -1.403 -3.187 0.450
H -0.828 -2.445 -0.905
H 1.237 -2.658 -0.103
H 0.567 -3.141 1.472
H 1.637 0.576 0.807
H -0.534 1.137 1.610
H -1.319 -0.056 0.582
H -1.892 1.955 -0.614
H 0.962 3.071 -0.096
H -0.365 3.826 -1.091

20
transition state, 17.2 kcal/mol above the reactant
N -1.114 -2.178 0.136
C 0.229 -2.537 0.503
O 0.915 -1.473 1.168
C 1.095 -0.344 0.434
C -0.372 0.935 0.840
C -0.773 1.695 -0.276
C -0.079 2.904 -0.810
C 0.715 1.884 -1.508
C 1.117 0.708 -1.445
N 1.123 -0.469 -0.932
H -1.785 -2.876 0.412
H -1.199 -1.989 -0.850
H 0.828 -2.829 -0.358
H 0.219 -3.334 1.239
H 1.846 0.277 0.909
H 0.141 1.472 1.630
H -1.084 0.195 1.179
H -1.557 1.308 -0.913
H 0.484 3.482 -0.082
H -0.686 3.541 -1.443

20
product, -30.9 kcal/mol relative to the reactant
N 0.277 -3.751 -0.587
C 1.656 -3.403 -0.662
O 2.049 -2.581 0.464
C 1.569 -1.348 0.452
C -2.216 3.603 1.436
C -1.920 2.884 0.357
C -0.565 2.870 -0.294
C -0.013 1.514 -0.365
C 0.406 0.381 -0.382
N 0.824 -0.900 -0.485
H 0.105 -4.716 -0.813
H -0.309 -3.135 -1.127
H 1.927 -2.849 -1.560
H 2.275 -4.288 -0.559
H 1.883 -0.774 1.318
H -1.472 4.226 1.917
H -3.206 3.586 1.868
H -2.676 2.257 -0.102
H 0.112 3.521 0.261
H -0.642 3.275 -1.305

Bond lengths, start to saddle to product (Å; atoms in order): C4–C5 1.56, 1.99, 6.31; C6–C8 1.53, 1.94, 2.46